Loss of dimethylamine: 4 computed examples (gas phase, electronic energies; products apart; closed-shell steps only; machine-learned potential)

barrier, reaction energy in kcal/mol
- CN(C)C(O)C(N)=S → CNC.NC(=S)C=O: 34 ± 1, +19 ± 1
- CC[SiH2][C@@H](Br)[C@H](SC)N(C)C → CC[SiH2]/C(Br)=C/SC.CNC: 57 ± 1, +16 ± 1
- C=C(CC)CCON(C)C → C=C(CC)CC=O.CNC: 60 ± 2, -22 ± 1
- CNCP(C)O → CNC.CP=O: 73 ± 1, +23 ± 1